Isomers, calculated energies in kJ/mol (electronic energies, gas phase; best shapes found)

| isomer | energy |
|---|---|
| C/C=C(CC)\C(C)=C/N | 0 |
| CCC(CC)=C(C)C=N | 1 ± 3 |
| C=C/C(CC)=C(/C)CN | 32 ± 3 |

---

| isomer | energy |
|---|---|
| C=C(O)C(C)C(Cl)(CF)CF | 0 |
| C[C@]1(O)C[C@H]1[C@@](F)(CF)CCl | 28 ± 3 |
| C[C@]1(O)C[C@H]1C(Cl)(CF)CF | 32 ± 3 |

---

| isomer | energy |
|---|---|
| C=C(F)/C([SiH2]C)=C(/C)S | 0 |
| C[SiH2]C(/C=C/F)=C(\C)S | 13 ± 3 |
| C[SiH2]/C(=C\CF)C(C)=S | 13 ± 3 |
| C[SiH2][C@]1(C(C)=S)C[C@@H]1F | 28 ± 3 |

---

| isomer | energy |
|---|---|
| CC(=O)NC1CCCCC1 | 0 |
| C/C(O)=N\C1CCCCC1 | 55 ± 3 |
| CC(=N)OC1CCCCC1 | 63 ± 3 |
| CCCCC/C=N/C(C)=O | 110 ± 3 |
| C=C(O)NC1CCCCC1 | 113 ± 3 |
| CC(=O)CCCCCC=N | 130 ± 3 |

---

| isomer | energy |
|---|---|
| COC(C)(Br)CSC | 0 |
| CCC(C)(OC)SBr | 1 ± 2 |
| CCC(Br)(OC)SC | 3 ± 2 |
| CO[C@H](SC)[C@@H](C)Br | 7 ± 2 |

---

| isomer | energy |
|---|---|
| CC1=CC(=O)OCC1=O | 0 |
| CC1=C(C(=O)O)CC1=O | 37 ± 2 |
| CC(=C=C=O)C(=O)CO | 182 ± 2 |
| CC1=C=C(O)OCC1=O | 241 ± 2 |
| CC1=C2C(=O)OCC12O | 259 ± 2 |